[R]C=CC(=O)OC with vinyl alcohol (addition): calculated barriers for 6 substituents R (gas phase, electronic energies; relative to separate molecules; lowest routes found; from a machine-learned potential)

R = carboxymethyl: C=CO.COC(=O)/C=C\CC(=O)O → COC(=O)C(CC=O)CCC(=O)O

R,barrier / kJ/mol,reaction energy / kJ/mol
cyano,106 ± 3,-146 ± 3
H,113 ± 2,-143 ± 2
chloromethyl,115 ± 3,-136 ± 3
hydroxymethyl,122 ± 2,-129 ± 2
carboxymethyl,128 ± 2,-133 ± 2
mercapto,153 ± 3,-118 ± 3